Loss of hydrogen fluoride, calculated barrier and reaction energy (gas phase, no zero-point energy; products apart; closed-shell steps only; machine-learned potential, ±0.6 kcal/mol)

(barrier, reaction energy; kcal/mol)
CNC(C)(F)SCSC → C/N=C(\C)SCSC.F: 35, 8
C=NC(F)(CN)[SiH](CN)CN → C=N/C(=C\N)[SiH](CN)CN.F: 40, 4
NC1(F)CCNC1=S → F.N=C1CCNC1=S: 41, 13
C=C([C@@H](O)F)[C@H](O)OCC → C=C(C=O)C(O)OCC.F: 42, 11
CC[C@H](F)[C@@](C)(N)F → C=C(N)C(F)CC.F: 44, 19
NB1CCC1C(=O)F → F.NB1CCC1=C=O: 51, 26
C[C@]1(F)C[C@@H](C=O)CS1 → CC1=CC(C=O)CS1.F: 52, 13
CCC(C)(F)N=C=N → CC/C(C)=N\C#N.F: 52, 7
CCN(C)/N=C\F → F.[C-]#[N+]N(C)CC: 54, 22
C/C(SCN(N)S)=C(/O)F → CC(=C=O)SCN(N)S.F: 55, 20
CC1(F)CONC2=C1OC2 → C=C1CONC2=C1OC2.F: 56, 14
CCC(C)(F)N=C=N → C/C=C(\C)N=C=N.F: 58, 17
N/C(F)=C/F → F.N=C=CF: 64, 24
F[C@]12CC[C@@H](Br)[C@H]1C2 → Br[C@@H]1CCC2=C[C@@H]21.F: 82, 49
C[C@H]1[C@H](F)[C@@H]1[C@](C)(N)F → CC1=C[C@@H]1[C@](C)(N)F.F: 83, 31